Computed reactions, easiest found (gas phase, no zero-point energy; products apart; machine-learned potential, ±2 kJ/mol)

Reactions of CO[C@]1(F)C[C@@H]2C(O)=C2O1
1. COC1(F)CC=C([C]O)O1; barrier 32 kJ/mol, energy change -88 kJ/mol
2. C=C(F)OC.O=C1C=C1O; barrier 114 kJ/mol, energy change -18 kJ/mol
3. COC1=CC2C(O)=C2O1.F; barrier 220 kJ/mol, energy change 92 kJ/mol

---

Reactions of CC(O)(P)CCN
1. CC(=P)CCN.O; barrier 211 kJ/mol, energy change 39 kJ/mol
2. CC(=O)CCN.P; barrier 233 kJ/mol, energy change 23 kJ/mol
3. C=C(O)CCN.P; barrier 243 kJ/mol, energy change 75 kJ/mol
4. C=CC(C)(O)P.N; barrier 274 kJ/mol, energy change 58 kJ/mol
5. C=C(P)CCN.O; barrier 287 kJ/mol, energy change 47 kJ/mol
6. C/C(P)=C\CN.O; barrier 289 kJ/mol, energy change 49 kJ/mol
7. CC(=O)P.CCN; barrier 364 kJ/mol, energy change 38 kJ/mol
8. C.NCCC(=O)P; barrier 367 kJ/mol, energy change 23 kJ/mol